Loss of hydrogen chloride, calculated (gas phase, no zero-point energy; closed-shell steps only)

(barrier; kcal/mol)
CSCN(Cl)CC(C)C=O → CS/C=N/CC(C)C=O.Cl: 57 ± 2
CC(=S)[C@@](C)(ON)[C@H](S)Cl → CC(=S)C(C)(C=S)ON.Cl: 38 ± 1
CC(=O)C(O)(O)Cl → CC(=O)C(=O)O.Cl: 24 ± 1
C=C1NCC(=O)C1(N)Cl → C=C1NCC(=O)C1=N.Cl: 27 ± 1
FCOC(Cl)CF → Cl.F/C=C/OCF: 53 ± 1
C=CC#C/N=C(/N)Cl → C=CC#CN=C=N.Cl: 41 ± 1
CPC(CCl)C1(CF)CC1 → C=C(PC)C1(CF)CC1.Cl: 59 ± 1
N[C@@H]1C[C@@H](Cl)N=N1 → Cl.NC1=NN=CC1: 44 ± 1
C[C@@]1(Cl)CO[C@@H]1N → C=C1COC1N.Cl: 58 ± 1
B/C=C(\CF)CC(O)Cl → B/C=C(/C=C\O)CF.Cl: 47 ± 1